Computed activation energies (electronic energies, gas phase; relative to separate molecules)

reactant: CC(P)=C1CC1.CCc1csoso1
product: CC[C@@H]1OSOS[C@H]1C1(C(C)=P)CC1
barrier: 123 ± 4 kJ/mol

reactant: CC(P)=C1CC1.CCc1csoso1
product: CCC1(C2(C(C)=P)CC2)CSOSO1
barrier: 137 ± 4 kJ/mol

reactant: CC(P)=C1CC1.CCc1csoso1
product: C/C(P)=C/CCc1csoso1.C=C
barrier: 380 ± 9 kJ/mol

reactant: N[C@@H]1O[C@@]1(F)C(=O)F
product: N=CC(O)(F)C(=O)F
barrier: 56 ± 2 kJ/mol

reactant: N[C@@H]1O[C@@]1(F)C(=O)F
product: NC(C(=O)F)C(=O)F
barrier: 115 ± 2 kJ/mol

reactant: N[C@@H]1O[C@@]1(F)C(=O)F
product: NC(F)C(=O)F.[C-]#[O+]
barrier: 120 ± 2 kJ/mol

reactant: N[C@@H]1O[C@@]1(F)C(=O)F
product: N=CO/C(F)=C(/O)F
barrier: 309 ± 3 kJ/mol

reactant: CC/C(N)=C(/P)N=N
product: CCC(N)=C=[PH3].N#N
barrier: 187 ± 2 kJ/mol

reactant: CC/C(N)=C(/P)N=N
product: CCC(N)C(P)=[N+]=[N-]
barrier: 342 ± 2 kJ/mol

reactant: CC/C(N)=C(/P)N=N
product: C/C=C([NH3+])/C(P)=N/[NH-]
barrier: 346 ± 2 kJ/mol

reactant: C#COCC(=O)C#CN
product: C=C(C#CN)OC=C=O
barrier: 159 ± 3 kJ/mol

reactant: C#COCC(=O)C#CN
product: C#COCC(O)=C=C=N
barrier: 196 ± 3 kJ/mol

reactant: C#COCC(=O)C#CN
product: C#CO/C=C(/O)C#CN
barrier: 275 ± 3 kJ/mol

reactant: C#COCC(=O)C#CN
product: C#COCC(=O)C=C=N
barrier: 321 ± 3 kJ/mol